Calculated reactions, lowest barriers found (gas phase, no zero-point energy; reactants and products apart; closed-shell steps only; from a machine-learned potential)

reaction, barrier, reaction energy (kJ/mol)
COC/C=C\CC=O >> C=CCCC=O.C=O  204 ± 2  33 ± 1
COC/C=C\CC=O >> COCC1CC=CO1  268 ± 1  -18 ± 1
BO.COCOCB(O)O >> COBO.COCB(O)O  182 ± 3  -182 ± 3
BO.COCOCB(O)O >> COC.OBOCB(O)O  196 ± 3  -178 ± 3
BO.COCOCB(O)O >> CB(O)O.COCOBO  238 ± 3  -216 ± 3
BO.COCOCB(O)O >> C=O.CB(O)O.COBO  270 ± 3  -144 ± 3
C#N.COCOCC(F)(F)F >> CO.N#CCOCC(F)(F)F  268 ± 3  -10 ± 3
C#N.COCOCC(F)(F)F >> C=N.CO[C]OCC(F)(F)F  269 ± 3  162 ± 3
C#N.COCOCC(F)(F)F >> CO/C=N\COCC(F)(F)F  304 ± 3  -40 ± 3
C#N.COCOCC(F)(F)F >> COC(C=N)OCC(F)(F)F  408 ± 3  -33 ± 3
C#N.COCOCC(F)(F)F >> COCOC(C=N)C(F)(F)F  424 ± 3  -27 ± 3
COCOCC(C)=O.N >> COCOCC(C)(N)O  133 ± 3  -33 ± 3
COCOCC(C)=O.N >> C.COCOCC(N)=O  301 ± 3  -50 ± 3
COCOCC(C)=O.N >> CC(N)=O.COCOC  301 ± 3  -39 ± 3
COCOCc1ccco1 >> C=C1CC=CO1.COC=O  222 ± 2  13 ± 2
COCOCc1ccco1 >> COC.O=Cc1ccco1  320 ± 2  36 ± 2
COCOCc1ccco1 >> CO[C@@H]1OC[C@]12C=CCO2  322 ± 2  67 ± 2
COCOCc1ccco1 >> C=O.COCc1ccco1  341 ± 2  68 ± 2
COCOCc1ccco1 >> COCO/C=C/C=C\C=O  349 ± 2  48 ± 2
COCOCc1ccco1 >> COCO/C=C1\C=CCO1  361 ± 2  71 ± 2
COCOCc1ccco1 >> COCOCC=C=CC=O  389 ± 2  130 ± 2
COCOCc1ccco1 >> CO[C@@H]1OC[C@@]12CC=CO2  463 ± 2  65 ± 2
COCOCc1ccc(C(F)(F)F)cc1.O=[O+][O-] >> COCOCC1=CC=C(C(F)(F)F)[C@@H]2OOO[C@H]12  77 ± 5  -82 ± 5
COCOCc1ccc(C(F)(F)F)cc1.O=[O+][O-] >> COCOCC1=C[C@@H]2OOO[C@]2(C(F)(F)F)C=C1  84 ± 5  -87 ± 5
COCOCc1ccc(C(F)(F)F)cc1.O=[O+][O-] >> COCOCc1ccc(C(F)(F)F)c(OOO)c1  162 ± 10  -166 ± 5
COCOCNC(C)=O.O=P(O)(O)O >> C=C(NCOCOC)OP(O)(O)(O)O  160 ± 4  108 ± 4
COCOCNC(C)=O.Cl >> CC(=O)NCOCCl.CO  101 ± 3  6 ± 3
COCOCNC(C)=O.Cl >> CC(=O)NCO.COCCl  113 ± 3  -11 ± 3